Computed reactions, easiest found (gas phase, electronic energies; reactants and products apart; closed-shell steps only; from a machine-learned potential, ±0.7 kcal/mol)

CNC.C[Si](C)(Cl)CC=O
→ CN(C)C(O)C[Si](C)(C)Cl: reaction energy -12.4 kcal/mol, activation energy 22.8 kcal/mol
→ C=CO.[CH2-][Si](C)(Cl)[NH+](C)C: reaction energy 46.0 kcal/mol, activation energy 59.5 kcal/mol
→ CNCC=O.C[Si](C)(C)Cl: reaction energy -0.8 kcal/mol, activation energy 78.5 kcal/mol

CNC.C[Si](C)(Cl)C[SiH3]
→ CN(C)[SiH3].C[Si](C)(C)Cl: reaction energy -9.6 kcal/mol, activation energy 35.3 kcal/mol
→ CNC[SiH2]C[Si](C)(C)Cl.[H][H]: reaction energy 6.4 kcal/mol, activation energy 62.5 kcal/mol

C=C(C)C[Si](C)(C)Cl.CNC
→ CN(C)C(C)(C)C[Si](C)(C)Cl: reaction energy -16.5 kcal/mol, activation energy 49.1 kcal/mol
→ [CH2-][NH+](C)CC(C)C[Si](C)(C)Cl: reaction energy 39.4 kcal/mol, activation energy 58.0 kcal/mol
→ CCC(C)(C[Si](C)(C)Cl)NC: reaction energy -22.9 kcal/mol, activation energy 82.3 kcal/mol

CNC.C[Si](C)(Cl)CC(F)F
→ CNC[Si](C)(C)CC(F)F.Cl: reaction energy 28.2 kcal/mol, activation energy 64.0 kcal/mol

CBC.C[Si](C)(Cl)Cc1cccs1
→ CB(C)C1(C[Si](C)(C)Cl)CC=CS1: reaction energy -13.2 kcal/mol, activation energy 17.4 kcal/mol
→ C[B-]1(C)[S+]2C=CCC21C[Si](C)(C)Cl: reaction energy -14.4 kcal/mol, activation energy 23.2 kcal/mol
→ CB(C)C.C[SiH](Cl)Cc1cccs1: reaction energy 0.9 kcal/mol, activation energy 23.5 kcal/mol
→ C.CBC(c1cccs1)[Si](C)(C)Cl: reaction energy -5.5 kcal/mol, activation energy 34.9 kcal/mol
→ CBS/C=C\C=C(/C)C[Si](C)(C)Cl: reaction energy -8.0 kcal/mol, activation energy 76.3 kcal/mol
→ C[BH-](C)[SH+]/C=C\C=C=C[Si](C)(C)Cl: reaction energy 38.1 kcal/mol, activation energy 83.2 kcal/mol

CBC.C[Si](C)(Cl)CCO
→ CB(C)C[Si](C)(Cl)CCO.[H][H]: reaction energy -0.5 kcal/mol, activation energy 29.1 kcal/mol
→ CB(C)C(O)C[Si](C)(C)Cl.[H][H]: reaction energy 3.5 kcal/mol, activation energy 30.3 kcal/mol
→ CB(C)C.C[SiH](Cl)CCO: reaction energy 1.1 kcal/mol, activation energy 32.1 kcal/mol
→ C.CBC(CO)[Si](C)(C)Cl: reaction energy -4.6 kcal/mol, activation energy 38.5 kcal/mol
→ CBC[Si](C)(C)Cl.CCO: reaction energy -4.9 kcal/mol, activation energy 77.6 kcal/mol
→ CB(C)[Si](C)(C)Cl.CCO: reaction energy 6.3 kcal/mol, activation energy 84.6 kcal/mol